Calculated reaction path (gas phase, no zero-point energy; ±3 kJ/mol)

OC1(CCl)CCNC=N1 → N=CNCCC(=O)CCl

18
reactant, positions in Å
O 0.132 -1.639 0.816
C -0.204 -0.257 0.720
C -0.492 0.213 2.139
Cl -0.887 1.948 2.228
C 1.007 0.441 0.117
C 1.132 0.055 -1.344
N -0.134 0.358 -1.982
C -1.291 0.149 -1.302
N -1.422 -0.127 -0.056
H -0.703 -2.115 0.772
H 0.376 0.041 2.770
H -1.352 -0.330 2.521
H 1.899 0.143 0.666
H 0.879 1.518 0.207
H 1.363 -1.009 -1.424
H 1.922 0.624 -1.832
H -0.186 0.414 -2.982
H -2.189 0.254 -1.901

18
transition state, 184 kJ/mol above the reactant
O 0.018 -1.691 0.906
C -0.076 -0.332 0.804
C -0.426 0.248 2.170
Cl -0.849 1.991 2.147
C 1.088 0.404 0.151
C 1.143 0.119 -1.333
N -0.175 0.379 -1.922
C -1.264 -0.085 -1.300
N -1.325 -0.323 -0.022
H -1.314 -1.439 0.353
H 0.423 0.123 2.836
H -1.286 -0.286 2.562
H 2.007 0.064 0.626
H 0.984 1.477 0.313
H 1.404 -0.929 -1.499
H 1.869 0.753 -1.836
H -0.237 0.496 -2.917
H -2.137 -0.291 -1.908

18
product, 43 kJ/mol relative to the reactant
O 1.112 -1.611 1.188
C 0.731 -0.464 1.181
C -0.096 -0.023 2.380
Cl -0.599 1.682 2.417
C 1.145 0.487 0.083
C 0.956 -0.135 -1.307
N -0.251 0.327 -1.962
C -1.478 0.096 -1.440
N -1.623 -0.467 -0.298
H -2.608 -0.532 -0.069
H 0.485 -0.211 3.279
H -0.992 -0.635 2.394
H 2.207 0.677 0.251
H 0.623 1.437 0.148
H 0.941 -1.222 -1.200
H 1.787 0.132 -1.954
H -0.193 0.692 -2.892
H -2.297 0.447 -2.067

Bond lengths, start to saddle to product (Å; atoms in order): O1–H10 0.96, 1.46, 4.07; C2–N9 1.45, 1.50, 2.78; N9–H10 2.27, 1.18, 1.01